Isomers by computed energy, kJ/mol (electronic energies, gas phase; best shapes found; from a machine-learned potential)

| isomer | energy |
|---|---|
| N=NP(S)OC(=O)/C=C/NO | 0 |
| N=NP(S)O/C(O)=C\C=[NH+]/[O-] | 72 ± 4 |
| N=NP(S)OC(O)=C=CNO | 194 ± 3 |

| isomer | energy |
|---|---|
| N[C@]1(Cl)OCC[C@@H]1P | 0 |
| N=C(Cl)C(P)CCO | 39 ± 2 |
| N/C(Cl)=C(/P)CCO | 59 ± 3 |

| isomer | energy |
|---|---|
| CC1CC=CSC1 | 0 |
| C=CCC(C)C=S | 93 ± 2 |
| C=CCS/C=C/C | 98 ± 2 |

| isomer | energy |
|---|---|
| CS/C=C/CC(C=S)C(F)(F)F | 0 |
| C=CC(SC)S/C=C\C(F)(F)F | 17 ± 4 |
| C=C[C-](SC)/[S+]=C\CC(F)(F)F | 106 ± 4 |

| isomer | energy |
|---|---|
| C=C1C(=O)N[C@H](C)[C@H]1C | 0 |
| C=C(C(N)=O)/C(C)=C/C | 58 ± 3 |
| C=C1C(=N)O[C@H](C)[C@H]1C | 65 ± 3 |
| CC1=C(C(N)=O)CC1C | 70 ± 3 |
| C=C1C(=O)NC1(C)CC | 92 ± 3 |
| C=C(C(=N)O)/C(C)=C/C | 104 ± 3 |

| isomer | energy |
|---|---|
| C=C(CC=O)COC | 0 |
| CO/C=C1/CCOC1 | 6 ± 1 |
| CO/C=C1\CCOC1 | 7 ± 1 |
| COCC1=CCOC1 | 13 ± 1 |
| C=C(/C=C/O)COC | 22 ± 1 |
| COC=C1CC(O)C1 | 56 ± 1 |

| isomer | energy |
|---|---|
| N/N=C/NCO | 0 |
| NN/C=N/CO | 15 ± 2 |
| C=NC(O)NN | 43 ± 2 |

| isomer | energy |
|---|---|
| C=C(C)/C=C/CC(C=S)C(C)C | 0 |
| C=C(C)/C=C\CC(C=S)C(C)C | 14 ± 4 |
| C=CC(S/C=C/C(C)C)C(=C)C | 22 ± 4 |

| isomer | energy |
|---|---|
| CC(S)C(=O)O | 0 |
| CC(=S)C(O)O | 96 ± 2 |
| C=C(S)C(O)O | 109 ± 2 |
| C[C@]1(S)O[C@H]1O | 152 ± 2 |

| isomer | energy |
|---|---|
| CC(C)/C=C\SC(C)C=O | 0 |
| CC(C)[C@H]1C[C@@H]2[C@H]1S[C@H]2O | 29 ± 3 |
| C=CC(O)S/C=C\C(C)C | 39 ± 3 |